Isomers, calculated energies in kcal/mol (electronic energies, gas phase; best shapes found; from a machine-learned potential, ±0.6 kcal/mol)

| isomer | energy |
|---|---|
| C=COC(=O)CNC(C)=O | 0 |
| CC1=NCC(=O)OC(C)O1 | 3 |
| C=COC(=O)C/N=C(/C)O | 16 |

---

| isomer | energy |
|---|---|
| C/C=C/C(=O)CC | 0 |
| CCC1CCC1=O | 6 |
| CCC(=O)C1CC1 | 6 |
| C=C/C=C(\O)CC | 10 |

---

| isomer | energy |
|---|---|
| C/C=C/C(F)=N/C(N)=N/C | 0 |
| CC=C=C(F)N/C(N)=N/C | 28 |
| CC=C=C(F)[NH2+]C(=N)[N-]C | 67 |
| CC=C=C(F)[N-]/C([NH3+])=N/C | 67 |

---

| isomer | energy |
|---|---|
| C=CC(=O)C1=C(C)CCN1 | 0 |
| C=C1CCNC12CCC2=O | 6 |
| CC1=C2C([O-])=CC[NH+]2CC1 | 26 |

---

| isomer | energy |
|---|---|
| O=CC/C(S)=C(\S)Cl | 0 |
| O=CCC(=S)C(S)Cl | 2 |
| OC(CC=S)C(=S)Cl | 4 |
| C=C(S)C(S)(Cl)C=O | 6 |
| C=C(S)[C@@]1(Cl)S[C@@H]1O | 7 |
| OCCC(=S)C(=S)Cl | 8 |
| O[C@@H]1CC(=S)[C@]1(S)Cl | 9 |

---

| isomer | energy |
|---|---|
| C=COC(=O)CS(C)(=O)=O | 0 |
| C=CO/C(O)=C/S(C)(=O)=O | 14 |
| C=COC(=O)C=S(C)(=O)O | 38 |
| C=C1OC(=O)CS1(C)(=O)O | 51 |
| C=COC1(O)CS(=C)(=O)O1 | 66 |

---

| isomer | energy |
|---|---|
| O=Cc1coc(=O)o1 | 0 |
| O=C=C1COC(=O)O1 | 17 |
| O=C=C(C=O)OC=O | 18 |

---

| isomer | energy |
|---|---|
| C[C@@]1(N)NCC[C@@H]1N | 0 |
| CCNC(C)(N)C=N | 12 |
| CCNC(C)([NH3+])[C-]=N | 76 |

---

| isomer | energy |
|---|---|
| C/C=C(/Br)B(N)N | 0 |
| C=C(CBr)B(N)N | 1 |
| C=CC(Br)B(N)N | 2 |
| NB(N)C1(Br)CC1 | 8 |
| N=[B-]([NH3+])C1(Br)CC1 | 51 |

---

| isomer | energy |
|---|---|
| CC(Cl)C[SiH](C)C | 0 |
| CCC(Cl)[SiH](C)C | 2 |
| C[SiH](C)CCCCl | 3 |